Computed barriers for different R in [R]c1ccco1 with silane (addition) (electronic energies, gas phase; relative to separate molecules; closed-shell steps only; lowest routes found; machine-learned potential)

R = bromo: Brc1ccco1.[SiH4] → [SiH3][C@H]1C=CO[C@@H]1Br

barrier, kJ/mol
Brc1ccco1.[SiH4] → [SiH3][C@H]1C=CO[C@@H]1Br: 218 ± 9
COc1ccco1.[SiH4] → CO[C@H]1OC=C[C@@H]1[SiH3]: 234 ± 2
CC(C)(C)c1ccco1.[SiH4] → CC(C)(C)[C@H]1OC=C[C@@H]1[SiH3]: 270 ± 3
FCc1ccco1.[SiH4] → FC[C@H]1OC=C[C@@H]1[SiH3]: 278 ± 2
N#CCc1ccco1.[SiH4] → N#CC[C@H]1OC=C[C@@H]1[SiH3]: 285 ± 3
[SiH4].c1ccoc1 → [SiH3]C1C=COC1: 289 ± 2